Isomers, calculated energies in kcal/mol (gas phase, electronic energies; best shapes found; ±0.7 kcal/mol)

CC1=N[C@]2(C)CP[C@H]1[C@@H]2S  0
CC1=N[C@@H]2P[C@H]1[C@H](S)[C@H]2C  7
CC(=N)[C@H]1PC[C@@]2(C)S[C@@H]12  7
CC(=N)[C@H]1PC=C(C)[C@H]1S  12
C[C@H]1N[C@]2(C)C=P[C@H]1[C@@H]2S  14
CC(=N)CP/C=C(/C)C=S  27

CC1=C(CN)N=COC1C  0
CC1=C(C)C(CN)=NCO1  1
CC1=COC(C)N=C1CN  1
C/C=C(C)\C(CN)=N/C=O  6
C=C1C(CN)=NCOC1C  8
C[C@H]1C(CN)=N[C@@H]2O[C@]12C  12
C[C@]12C[C@H]1OCN=C2CN  20